Retro-[2+2] cycloaddition: 10 computed examples (electronic energies, gas phase; products apart; closed-shell steps only; from a machine-learned potential)

(reaction energy, barrier; kJ/mol)
N/C(Cl)=C1/O[C@@H](O)[C@H]1F → NC(Cl)=C=CF.O=CO: 38 ± 3, 291 ± 3
CN[C@@H]1[C@H](N)NC1(C)C → CNC=C(C)C.N=CN: 19 ± 3, 308 ± 9
C/C=C/[C@@H]1C[C@@H](CC)O1 → C/C=C/C=O.C=CCC: 22 ± 2, 259 ± 2
CCC(=O)C1(O)CON1 → C=O.CCC(=O)C(=N)O: -149 ± 3, 177 ± 9
CCCC1CCC1=O → C=C.CCCC=C=O: 121 ± 1, 216 ± 1
ClCNNC1CCO1 → C=CNNCCl.C=O: 51 ± 2, 152 ± 2
CC1(C(=O)Br)CCC1 → C=C.C=C(C)C(=O)Br: 97 ± 2, 300 ± 9
CC(=O)C(C)(C)N1SCC1N → C=S.CC(=O)C(C)(C)/N=C/N: 27 ± 3, 214 ± 9
CCC1(C#N)OCC1=O → C=C=O.CCC(=O)C#N: 21 ± 3, 226 ± 9
CCCC1CCC1=O → C=C=O.C=CCCC: 108 ± 1, 219 ± 1